Computed reactions, easiest found (gas phase, no zero-point energy; reactants and products apart; from a machine-learned potential, ±0.04 eV)

C=C1COCN1.C=CCOC=S

| product | barrier (eV) | reaction energy (eV) |
|---|---|---|
| C=CCOCSCC1=NCOC1 | 1.15 | -0.78 |
| C=CCOC=S.CC1=NCOC1 | 2.99 | -0.52 |